Calculated reaction energies (gas phase, no zero-point energy; relative to the pair in contact; products in contact; machine-learned potential, ±0.6 kcal/mol)

Start: C=[N+]([O-])[O-].N#CCCl
1. C=[N+]([O-])OCC#N.[Cl-]; ΔE = -9.7 kcal/mol  (substitution at carbon)
2. N#CCC[N+](=O)[O-].[Cl-]; ΔE = -43.5 kcal/mol  (substitution at carbon)
3. C[N+](=O)[O-].N#C[CH-]Cl; ΔE = 10.4 kcal/mol  (hydrogen transfer between molecules)
4. C=C=NC[N+](=O)[O-].[Cl-]; ΔE = 0.6 kcal/mol